Lowest calculated barriers found (electronic energies, gas phase; reactants and products apart; closed-shell steps only; from a machine-learned potential)

From CO[C@]1(C)CCCC[C@@H]1O
  C=C1CCCCC1O.CO   ΔE +85 ± 2 kJ/mol   barrier 294 ± 2 kJ/mol
  C=O.C[C@H]1CCCC[C@@H]1O   ΔE +56 ± 2 kJ/mol   barrier 384 ± 9 kJ/mol
  COC(C)CCCCC=O   ΔE +65 ± 2 kJ/mol   barrier 422 ± 2 kJ/mol

From CC#CC1CS1.N=C1CO1
  CC1=C(C2CS2)NC(=O)C1   ΔE -388 ± 3 kJ/mol   barrier 111 ± 3 kJ/mol
  CC(=C=C1CS1)C1(N)CO1   ΔE -78 ± 3 kJ/mol   barrier 168 ± 3 kJ/mol
  C/C=C(/N=C1/CO1)C1CS1   ΔE -135 ± 3 kJ/mol   barrier 246 ± 3 kJ/mol
  CC(=C\C1CS1)/N=C1\CO1   ΔE -139 ± 3 kJ/mol   barrier 317 ± 3 kJ/mol

From CO/C(=N\SC)C(C)C
  COC(NSC)=C(C)C   ΔE +44 ± 3 kJ/mol   barrier 277 ± 3 kJ/mol

From CC[SiH2]/C(COC)=N/C
  CC/[SiH]=C(\COC)NC   ΔE +72 ± 3 kJ/mol   barrier 226 ± 3 kJ/mol
  C=C(NC)[SiH2]CC.C=O   ΔE +28 ± 3 kJ/mol   barrier 229 ± 3 kJ/mol
  C=NC(=C)[SiH2]CC.CO   ΔE +51 ± 3 kJ/mol   barrier 271 ± 3 kJ/mol

From C[C@]12CN[C@H]1C[SiH2]N2
  C=C(C)N[SiH2]CC=N   ΔE -5 ± 2 kJ/mol   barrier 233 ± 9 kJ/mol
  CC1(CN)C=C[SiH2]N1   ΔE -34 ± 2 kJ/mol   barrier 246 ± 2 kJ/mol
  C=C1CNC1C[SiH2]N   ΔE +65 ± 2 kJ/mol   barrier 332 ± 2 kJ/mol
  CC1=CNC1C[SiH2]N   ΔE +54 ± 2 kJ/mol   barrier 335 ± 2 kJ/mol
  C=NC1C[SiH2][NH2+][C-]1C   ΔE +225 ± 2 kJ/mol   barrier 359 ± 3 kJ/mol
  CN1[C@H]2C[SiH2]N[C@]21C   ΔE +34 ± 2 kJ/mol   barrier 416 ± 9 kJ/mol

From C=C(NO)SNOC
  CONSC(=N)CO   ΔE -168 ± 2 kJ/mol   barrier 200 ± 9 kJ/mol
  CONS/C(C)=N\O   ΔE -69 ± 2 kJ/mol   barrier 217 ± 3 kJ/mol
  CONSC1(O)CN1   ΔE -92 ± 2 kJ/mol   barrier 239 ± 9 kJ/mol

From C=CCOC1CSS1
  C=CC/[O+]=C/CS[S-]   ΔE +144 ± 9 kJ/mol   barrier 158 ± 9 kJ/mol
  C=CC.O=C1CSS1   ΔE -38 ± 2 kJ/mol   barrier 171 ± 2 kJ/mol
  C=CCSSCC=O   ΔE -66 ± 2 kJ/mol   barrier 188 ± 3 kJ/mol

From COC1CCC(ON=O)=C1O
  CO[C@H]1CCC(=O)[C@@]1(O)N=O   ΔE -78 ± 3 kJ/mol   barrier 35 ± 3 kJ/mol
  CO[C@H]1CC[C@]2(ON2O)C1=O   ΔE +53 ± 3 kJ/mol   barrier 123 ± 3 kJ/mol
  C=O.O=NOC1CCC=C1O   ΔE +40 ± 3 kJ/mol   barrier 216 ± 3 kJ/mol
  CO.O=NOC1=CCC=C1O   ΔE +60 ± 3 kJ/mol   barrier 267 ± 3 kJ/mol